Easiest reactions found, calculated (gas phase, electronic energies; relative to separate molecules; machine-learned potential)

Reactant: C=CC1=CC(=O)NC1=O.P
Product: O=C1C/C(=C\CP)C(=O)N1
Reaction energy: -109 ± 3 kJ/mol
Barrier: 134 ± 9 kJ/mol

Reactant: C=CC1=CC(=O)NC1=O.P
Product: C/C=C1/C(=O)NC(=O)C1P
Reaction energy: -114 ± 3 kJ/mol
Barrier: 137 ± 9 kJ/mol

Reactant: C=CC1=CC(=O)NC1=O.P
Product: C=C[C@@H]1C(=O)NC(=O)[C@H]1P
Reaction energy: -83 ± 3 kJ/mol
Barrier: 164 ± 3 kJ/mol

Reactant: C=CC1=CC(=O)NC1=O.P
Product: C=CC1=CC(=O)NC1(O)P
Reaction energy: -1 ± 3 kJ/mol
Barrier: 202 ± 9 kJ/mol


Reactant: NCC1=CC(=O)NC1=O.P
Product: NCC1(P)CC(=O)NC1=O
Reaction energy: -111 ± 3 kJ/mol
Barrier: 162 ± 3 kJ/mol

Reactant: NCC1=CC(=O)NC1=O.P
Product: NC[C@@H]1C(=O)NC(=O)[C@H]1P
Reaction energy: -103 ± 3 kJ/mol
Barrier: 191 ± 9 kJ/mol

Reactant: NCC1=CC(=O)NC1=O.P
Product: NC/C(=C/C(N)=O)C(=O)P
Reaction energy: 30 ± 3 kJ/mol
Barrier: 237 ± 3 kJ/mol


Reactant: O=C1C=C(C2CC2)C(=O)N1.c1ccncc1
Product: O=C1NC(=O)[C@@]2(C3CC3)[C@H]3C=C[C@H](N=C3)[C@@H]12
Reaction energy: -26 ± 5 kJ/mol
Barrier: 105 ± 5 kJ/mol

Reactant: O=C1C=C(C2CC2)C(=O)N1.c1ccncc1
Product: O=C1NC(=O)[C@@]2(C3CC3)[C@@H]3C=C[C@@H](N=C3)[C@@H]12
Reaction energy: -23 ± 5 kJ/mol
Barrier: 112 ± 5 kJ/mol


Reactant: COC(=O)C1=CC(=O)NC1=O.c1ccncc1
Product: COC(=O)[C@@]12C(=O)NC(=O)[C@@H]1[C@@H]1C=C[C@H]2C=N1
Reaction energy: -54 ± 5 kJ/mol
Barrier: 85 ± 5 kJ/mol

Reactant: COC(=O)C1=CC(=O)NC1=O.c1ccncc1
Product: COC1=C2C(=O)NC(=O)[C@@H]2[C@@H]2C=CN=C[C@@H]2O1
Reaction energy: 75 ± 5 kJ/mol
Barrier: 175 ± 5 kJ/mol

Reactant: COC(=O)C1=CC(=O)NC1=O.c1ccncc1
Product: COC(=O)C1=CC(OC2CC=CC=N2)=NC1=O
Reaction energy: 134 ± 5 kJ/mol
Barrier: 272 ± 5 kJ/mol